Easiest reactions found, calculated (gas phase, no zero-point energy; reactants and products apart; closed-shell steps only; from a machine-learned potential)

From CC1(Cl)C=CO1.FC1(F)NO1

| product | barrier (eV) | reaction energy (eV) |
|---|---|---|
| C[C@@]1(Cl)O[C@H](F)[C@@H]1NC(=O)F | 1.25 ± 0.10 | -4.56 ± 0.03 |
| C[C@@]1(Cl)C[C@H](N2OC2(F)F)O1 | 1.78 ± 0.03 | -1.41 ± 0.03 |


From C=C1CNB[SiH2]C1

| product | barrier (eV) | reaction energy (eV) |
|---|---|---|
| B1CC2(CN1)C[SiH2]2 | 2.14 ± 0.02 | 0.44 ± 0.02 |
| CC12CNB1[SiH2]C2 | 2.99 ± 0.02 | 1.47 ± 0.02 |
| CC12C[SiH2]BN1C2 | 3.20 ± 0.02 | 1.26 ± 0.02 |
| B=NCC(=C)C[SiH3] | 3.26 ± 0.02 | 1.01 ± 0.02 |
| C=C1CBN[SiH2]C1 | 3.36 ± 0.02 | -1.47 ± 0.02 |


From COCC(C)(OC)C(=O)CO

| product | barrier (eV) | reaction energy (eV) |
|---|---|---|
| COC[C@@](C)(OC)[C@]1(O)CO1 | 2.61 ± 0.02 | 0.86 ± 0.02 |
| C=O.COCC(C)(C=O)OC | 4.73 ± 0.02 | 1.19 ± 0.02 |


From CC#CC(=S)N1CCNC1

| product | barrier (eV) | reaction energy (eV) |
|---|---|---|
| CC=C=C([S-])[N+]1=CCNC1 | 2.66 ± 0.03 | 1.22 ± 0.03 |
| C=CC1=C(N2CCNC2)S1 | 3.31 ± 0.03 | 1.27 ± 0.03 |